Partners for CC(=O)CN=C=N: lowest calculated barriers found (gas phase, electronic energies; reactants and products apart; closed-shell steps only; ±3 kJ/mol)

| partner | products | barrier (kJ/mol) | reaction energy (kJ/mol) |
|---|---|---|---|
| methylborane | CBOC(C)CN=C=N | -1 | -233 |
| furan | C[C@]1(CN=C=N)O[C@@H]2C=C[C@H]1O2 | 124 | 22 |
| 1,3-butadiene | C=CC(C)N(C#N)CC(C)=O | 132 | -88 |
| hydrazine | C=C(O)CNC#N.NN | 225 | 34 |